Calculated start, saddle point and product (gas phase, no zero-point energy; ±0.7 kcal/mol)

CN[C@@]1(O)O[C@H](C)C[C@@H]1Br → CNC(=O)[C@@H](Br)C[C@@H](C)O

Reactant (Å):
C -0.07 2.47 1.24
N -1.20 1.63 0.84
C -0.89 0.37 0.28
O -2.07 -0.19 -0.22
O 0.05 0.46 -0.80
C 0.97 -0.65 -0.78
C 1.04 -1.26 -2.16
C 0.45 -1.58 0.31
C -0.20 -0.60 1.25
Br -1.39 -1.39 2.54
H 0.71 2.53 0.48
H -0.44 3.47 1.45
H 0.37 2.09 2.16
H -1.83 2.12 0.23
H -2.01 -0.10 -1.17
H 1.94 -0.25 -0.50
H 1.76 -2.08 -2.17
H 1.34 -0.52 -2.90
H 0.06 -1.67 -2.44
H -0.30 -2.27 -0.09
H 1.25 -2.16 0.78
H 0.54 -0.05 1.82

Transition state (Å), 27 kcal/mol above it:
C -0.31 2.40 1.81
N -1.23 1.72 0.92
C -1.05 0.51 0.42
O -2.00 0.05 -0.37
O 0.05 0.41 -1.30
C 0.93 -0.66 -1.11
C 1.07 -1.51 -2.36
C 0.40 -1.47 0.08
C -0.06 -0.42 1.07
Br -0.93 -1.20 2.64
H 0.65 2.58 1.32
H -0.74 3.36 2.09
H -0.16 1.82 2.72
H -1.95 2.25 0.46
H -1.28 -0.00 -1.19
H 1.92 -0.27 -0.83
H 1.75 -2.34 -2.20
H 1.44 -0.90 -3.18
H 0.09 -1.91 -2.64
H -0.46 -2.08 -0.22
H 1.15 -2.12 0.53
H 0.78 0.14 1.46

Product (Å), at -11 kcal/mol:
C -0.53 2.37 2.08
N -1.44 1.76 1.13
C -1.30 0.55 0.54
O -2.09 0.14 -0.29
O 0.38 0.45 -1.74
C 1.03 -0.71 -1.25
C 1.24 -1.74 -2.34
C 0.28 -1.32 -0.06
C -0.09 -0.28 0.97
Br -0.59 -1.15 2.65
H 0.42 2.62 1.62
H -0.99 3.29 2.44
H -0.36 1.72 2.93
H -2.24 2.28 0.81
H -0.57 0.26 -1.80
H 2.00 -0.35 -0.90
H 1.80 -2.60 -1.97
H 1.79 -1.29 -3.17
H 0.28 -2.09 -2.72
H -0.63 -1.82 -0.41
H 0.92 -2.08 0.40
H 0.75 0.35 1.22

Bond lengths, start to saddle to product (Å; atoms in order): C3–O5 1.43, 2.04, 2.83; O4–H15 0.96, 1.09, 2.14; O5–H15 2.17, 1.40, 0.96